Computed activation energies (gas phase, no zero-point energy; relative to separate molecules; closed-shell steps only)

# CNC1(N(C)O)CN=C1C

| product | barrier (kcal/mol) | kind |
|---|---|---|
| C=NO.CNC1=C(C)NC1 | 54 ± 1 |  |
| C=NC1(NC)CN=C1C.O | 60 ± 1 | loss of water |
| C=C1NCC1(NC)N(C)O | 75 ± 1 | [1,3] hydrogen shift |
| CN=O.CNC1CN=C1C | 100 ± 1 |  |

---

# CCN1C[C@H]1[C@@H](C)ON

| product | barrier (kcal/mol) | kind |
|---|---|---|
| C/C=N/CCC(C)ON | 67 ± 2 |  |
| C/C=N/[C@@H](C)[C@@H](C)ON | 68 ± 2 |  |

---

# O/C=C(\O)CCl.O=CC1C=N1

| product | barrier (kcal/mol) | kind |
|---|---|---|
| O=C[C@H]1N[C@@H]1[C@H](O)C(=O)CCl | 15 ± 1 | addition |
| O=C[C@H]1N[C@@H]1[C@@](O)(C=O)CCl | 16 ± 1 | addition |
| O=C(CCl)[C@H](O)[C@H](O)[C@H]1C=N1 | 21 ± 1 | addition |
| O=CC1=CN1C(O)(CO)CCl | 44 ± 1 | addition |

---

# C=C1CCO1.CC#CC(N)=O

| product | barrier (kcal/mol) | kind |
|---|---|---|
| C#CC.NC(=O)CC1=CCO1 | 76 ± 1 |  |

---

# COC[C@H](CS)[C@H](C)O

| product | barrier (kcal/mol) | kind |
|---|---|---|
| C=C(COC)C(C)O.S | 70 ± 1 | loss of hydrogen sulfide |
| C=CC(CS)COC.O | 72 ± 1 | loss of water |
| C/C=C(/CS)COC.O | 72 ± 1 | loss of water |
| C=S.COCCC(C)O | 81 ± 1 |  |
| CC=O.COCCCS | 92 ± 1 | loss of acetaldehyde |
| C.COCC(C=O)CS | 93 ± 1 | loss of methane |

---

# C=C(Cl)C(C)(C)C

| product | barrier (kcal/mol) | kind |
|---|---|---|
| C#CC(C)(C)C.Cl | 67 ± 1 | loss of hydrogen chloride |
| C=C(C)C.C=CCl | 108 ± 1 |  |
| C=C(Cl)CC(C)C | 127 ± 1 |  |

---

# CCO[C@H]1[C@H](N)CN1C=S

| product | barrier (kcal/mol) | kind |
|---|---|---|
| C=CN.CCO/C=N\C=S | 58 ± 2 | retro-[2+2] cycloaddition |
| C=S.CCOC1=NCC1N | 69 ± 1 |  |
| CCO.NC1=CN(C=S)C1 | 74 ± 1 | loss of ethanol |

---

# CCSC(C)N=C1CNNC1

| product | barrier (kcal/mol) | kind |
|---|---|---|
| C/C=N/C1CNNC1.CC=S | 44 ± 1 |  |
| C[C@H]1NC2(CNNC2)[C@H](C)S1 | 69 ± 2 |  |
| CCSC(C)NC1=CNNC1 | 74 ± 1 | [1,3] hydrogen shift |